Computed reactions and their energies (electronic energies, gas phase; products apart; closed-shell steps only; from a machine-learned potential, ±0.8 kcal/mol)

reaction, reaction energy (kcal/mol)
O/C(=C\[SiH3])CC1CC1 >> O=C(C[SiH3])CC1CC1  -7.9
O/C(=C\[SiH3])CC1CC1 >> CC/C=C/C(O)=C/[SiH3]  -10.1
O/C(=C\[SiH3])CC1CC1 >> CC1CC1.O=C=C[SiH3]  12.0
CCC/C(O)=C/c1ccc(OC)cc1 >> CCCC(=O)/C=C1/C=CC(OC)=CC1  17.9
CCC/C(O)=C/c1ccc(OC)cc1 >> C=C.C=C(O)Cc1ccc(OC)cc1  29.6
O/C(=C\C(F)(F)F)COC(F)(F)F >> F.O=C(C=C(F)F)COC(F)(F)F  21.1
O/C(=C\C(F)(F)F)COC(F)(F)F >> O=C(COC(F)(F)F)CC(F)(F)F  -6.7
O/C(=C\C(F)(F)F)COC(F)(F)F >> C=C(O)C(F)C(F)(F)F.O=C(F)F  15.7
O/C(=C\C(F)(F)F)COC(F)(F)F >> F.O/C(C=C(F)F)=C\OC(F)(F)F  29.8
O/C(=C\C(F)(F)F)COC(F)(F)F >> COC(F)(F)F.O=C=CC(F)(F)F  19.4
COC(=O)/C=C(\O)C[Si](C)(C)C >> COC1(O)C=C(C[Si](C)(C)C)O1  45.9
COC(=O)/C=C(\O)C[Si](C)(C)C >> C=C(O)CC(=O)OC.C=[Si](C)C  66.9
COC(=O)/C=C(\O)C[Si](C)(C)C >> COC(O)=C=C(O)C[Si](C)(C)C  52.7
COC(=O)/C=C(\O)C[Si](C)(C)C >> COC(=O)/C=C(/C)O[Si](C)(C)C  -13.6